Isomers by computed energy, kcal/mol (electronic energies, gas phase; best shapes found)

COC(=O)C1(C)CC1 < COC1=C(C)CCO1 < COCCC(C)=C=O
0.0, 15.9 ± 0.3, 23.6 ± 0.3

---

NNP[C@]1(O)[C@@H](C(N)=O)[C@H]1N < N=C[C@]1(O)[C@@H]([C@@H](N)O)P1NN < N=CC(O)(/C=C(/N)O)PNN
0.0, 10.8 ± 0.8, 11.8 ± 0.8

---

CC1=C2C(=S)S[C@@H]2N[C@H]1C < C=C(C=C=S)C(C)NC=S < C=C1C(=C=S)[C@H](S)N[C@H]1C < C=C1C(=C=S)[C@H]([S-])[NH2+][C@H]1C < C=C(C#C[S-])C(C)/[NH+]=C/S
0.0, 5.0 ± 0.7, 7.8 ± 0.7, 27.3 ± 0.7, 49.2 ± 0.7

---

C=CC[C@H]1C=C[C@H](C)C1 < C=C1C[C@H](C)[C@H]2[C@H](C)[C@@H]12 < C=CCC(/C=C\C)=C/C < C=C[C@H]1[C@@H](C)[C@@H]1/C=C\C < C=CCC(C)C=C=CC
0.0, 0.8 ± 0.4, 13.7 ± 0.4, 20.1 ± 0.4, 26.7 ± 0.4

---

CC(C)(Cl)C(C)(F)CP < CC(C)(C)C(F)(Cl)CP < CC(C)(C)C(F)(P)CCl < CC(C)(C)C(P)(Cl)CF
0.0, 1.1 ± 0.6, 8.5 ± 0.6, 9.3 ± 0.6

---

C[C@H]1COCN[C@H]1Cl < C=C(C)C(Cl)NCO < CCCOC/N=C/Cl
0.0, 9.0 ± 0.6, 17.2 ± 0.6